Retro-[4+2] cycloaddition, calculated reaction energy and barrier (gas phase, electronic energies; products apart; closed-shell steps only; ±3 kJ/mol)

reaction energy, barrier in kJ/mol
OBN1C=NCCC1 → C=C.C=N/C=N/BO: +239, 297
CC1=C(C)C2(CCO1)OCS2 → C=C.CC(=O)/C(C)=C1\OCS1: +99, 249
FC1CN=C=CO1 → C#CN=C.O=CF: -27, 147
CC1=C(C)C2(CCO1)OCS2 → C=C.CC(=O)/C(C)=C1/OCS1: +97, 225
FC1CN=C=CO1 → C=CF.N#CC=O: -102, 114
CC1(F)C=CCNC1=S → C=C/C=C(\C)F.N=C=S: +107, 282